Calculated relative energies of isomers, kcal/mol (gas phase, no zero-point energy; best shapes found; machine-learned potential, ±0.6 kcal/mol)

CCC(P)C(C)(C)N < CC[C@@H](C)[C@](C)(N)P < CC[C-](P)C(C)(C)[NH3+]
0.0, 1.0, 57.7